Addition, calculated barrier and reaction energy (gas phase, no zero-point energy; relative to separate molecules; closed-shell steps only)

(barrier, reaction energy; kcal/mol)
CC(Cl)c1ncon1.CC1=CC1S | C=C1[C@H]([C@H]2NC([C@@H](C)Cl)=NO2)[C@@H]1S | 36.3 ± 0.9 | -9.5 ± 0.9
F.N=CCCc1ccccc1 | N=CCCC1=CC=CCC1F | 61.9 ± 0.8 | 20.5 ± 0.8
CC(=N)c1cccs1.c1ccncc1 | CC(=N)C1(c2cccnc2)C=CCS1 | 64.4 ± 1.0 | 0.7 ± 1.0
N=CCC=O.NO | N=CCC(O)NO | 30.3 ± 0.5 | -16.1 ± 0.5
C#N.C=CCC=N | C=NC/C=C\C=N | 43.5 ± 0.5 | -2.6 ± 0.5
CC(C)=N.F | CC(C)(N)F | 27.0 ± 0.4 | -16.6 ± 0.3
C1=CCC=C1.N=CCN | N/C=C\NC1CC=CC1 | 40.8 ± 0.6 | -14.5 ± 0.6
BrCC1=CCC1.CSCCCP | CSCCCP[C@H]1CC[C@@H]1CBr | 70.0 ± 0.8 | -30.1 ± 0.8
C1CN=NC1.CB1C=C1CF | CB1[C@H](CF)[C@H]1N1CCC=N1 | 43.4 ± 0.8 | -5.3 ± 0.8
C1=CCC=C1.CC(=N)Br | CC(N)(Br)C1C=CC=C1 | 30.0 ± 0.7 | -18.1 ± 0.6
C=C1CC1Cl.ClC1=CCOC1 | Cl[C@H]1C[C@H]1C[C@]1(Cl)C=COC1 | 33.4 ± 0.8 | -43.4 ± 0.8
C1=CCC=C1.CC(=O)NCC=N | N=CCNC(=O)CC1C=CCC1 | 52.7 ± 2.2 | -18.6 ± 0.8
CC(=N)B(O)O.P | CC(NP)B(O)O | 53.5 ± 0.5 | -16.2 ± 0.5
C1=CCC=C1.CC=N | CC(N)C1C=CC=C1 | 22.0 ± 0.6 | -18.5 ± 0.6
C1=CCC=C1.CC(=N)NC(C)=O | C=C(NC(C)=N)OC1CC=CC1 | 48.1 ± 0.8 | 9.9 ± 0.8
C#N.CC=N | C=CNN=C | 54.8 ± 0.4 | 16.9 ± 0.4
CCO.N#CCCC=N | C[C@H](O)[C@@H](N)CCC#N | 88.5 ± 0.6 | -21.9 ± 0.6
C=CC=C.CCCC=N | C/C=C/C/N=C/CCC | 61.2 ± 0.6 | -18.7 ± 0.6
CC(=N)[SiH3].c1ccncc1 | CC(=N)[SiH2]C1C=CCN=C1 | 40.5 ± 0.7 | 0.6 ± 0.7
CCO.N=CCBr | CCOC(N)CBr | 41.3 ± 0.5 | -18.2 ± 0.5
CCCC=N.c1c[nH]cn1 | CCCC(=N)C1N=CCN1 | 57.9 ± 0.7 | -0.5 ± 0.7
C=NCCS.CN(C)CC=O | CN(C)CC(O)C/N=C/CS | 33.0 ± 0.8 | -22.0 ± 0.8
ClC1C=C1Br.O=C1C=COC1 | O=C1COC[C@H]1[C@]1(Br)C=C1Cl | 36.8 ± 0.8 | -14.7 ± 0.8
CCC=N.c1c[nH]cn1 | CCC(=N)C1C=NCN1 | 57.9 ± 0.6 | 1.6 ± 0.6
C=CC=C.CC(=N)N(C)C | C=CCCNC(=C)N(C)C | 44.9 ± 0.7 | -4.6 ± 0.7